Isomers by computed energy, kJ/mol (gas phase, no zero-point energy; best shapes found; ±3 kJ/mol)

isomer,energy
C[C@@H](C=N)C(=O)[C@H](C)N,0
C/C(N)=C1\OCNC1C,28
C/C=C(/OC=N)C(C)N,51

isomer,energy
C=CC(NS)C(C)(C)F,0
C=CC(F)C(C)(C)NS,7
C[C@H]1[C@H](C(C)(C)F)N1S,32